Calculated barriers (electronic energies, gas phase; relative to the pair in contact; machine-learned potential, ±0.5 kcal/mol)

C[C:1](=C=O)CO.[NH4+:2] → C[CH:1](C#[O+])CO.[NH3:2] (hydrogen transfer between molecules): broken N2–H3; formed C1–H3; activation energy 4.1 kcal/mol